Calculated reactions, lowest barriers found (electronic energies, gas phase; products apart; closed-shell steps only; ±0.6 kcal/mol)

product, barrier, reaction energy (kcal/mol)

Reactions of C=CC[C@H](F)[C@@](C)(F)Cl
C=CCC(F)C(=C)F.Cl	60.0	+21.8
C=CC/C(F)=C(\C)F.Cl	62.0	+22.9
C=C/C=C/C(C)(F)Cl.F	64.6	+9.3
C=CCC(F)C(=C)Cl.F	66.7	+18.8
C=CC/C(F)=C(/C)Cl.F	69.9	+15.5
C=CC[C@@](C)(F)[C@H](F)Cl	80.9	+1.8
C[C@@H]1C[C@H](F)[C@@](F)(Cl)C1	92.8	-16.0